Loss of hydrogen bromide, calculated (electronic energies, gas phase; products apart; closed-shell steps only; from a machine-learned potential, ±0.6 kcal/mol)

(reaction energy; kcal/mol)
OC1(Br)C=CCC1 → Br.O=C1C=CCC1: +4.9
OC1(Br)C=CCC1 → Br.OC1=CCC=C1: +17.6
CSN(C)/C(Br)=N/O → Br.CSN(C)C#[N+][O-]: +37.5
C[SiH2]N(Br)SNCN → Br.C/[SiH]=N\SNCN: +14.1
CC[SiH2]CC(C)(Br)CCN → Br.CC[SiH2]/C=C(\C)CCN: +20.3
CC1(Br)CN=C1F → Br.C=C1CN=C1F: +22.4